Partners for CS(=O)C1=CC1: lowest calculated barriers found (gas phase, no zero-point energy; relative to separate molecules; ±0.6 kcal/mol)

| partner | products | barrier (kcal/mol) | reaction energy (kcal/mol) |
|---|---|---|---|
| acetic acid | CC(=O)OC1CC1S(C)=O | 18 | -42 |
| dimethylborane | CB(C)C1(S(C)=O)CC1 | -1 | -70 |
| hydrazine | C[S+](O)[C-]1CC1NN | 9 | -14 |
| formonitrile oxide | CS(=O)C12C=NOC1C2 | 5 | -72 |
| water | C[S+](O)[C-]1CC1O | 20 | -4 |
| hydroxylamine | C[S+](O)[C-]1CC1ON | 17 | -10 |